Calculated relative energies of isomers, kJ/mol (gas phase, no zero-point energy; best shapes found; from a machine-learned potential)

isomer,energy
CCC1(N)CCC1=O,0
C=C(N)C(=C)OCC,51 ± 2
CCOC1=C(N)CC1,95 ± 2
CCOC(=C=N)CC,116 ± 2

isomer,energy
C[C@@H]1N[C@H]2NP(F)[C@@]2(O)N1,0
C[C@@H](N)N[C@H]1NP(F)C1=O,43 ± 3
C[C@@H](N)N[C@H]1N2P(F)[C@]12O,156 ± 3

isomer,energy
C=C(S)C(=S)OC,0
CO/C(S)=C1\CS1,103 ± 2
COC(S)=C=CS,127 ± 2
C=C([S-])C(=[SH+])OC,156 ± 9
CO/C([S-])=C1\C[SH+]1,211 ± 2

isomer,energy
CC1=NCC(C)O1,0
C=CCNC(C)=O,13 ± 2
C=C1NCC(C)O1,63 ± 2
C=C=NCC(C)O,136 ± 2

isomer,energy
CCCO/C(C)=N/C=C=C=O,0
CCCOC1(C)N=CC1=C=O,33 ± 3
CCCOC(=O)C1=CN=C1C,55 ± 3

isomer,energy
CC(C)SCC=O,0
CC1(C)SC1CO,18 ± 2
CC(C)OCC=S,77 ± 2
CC(C)SC1CO1,96 ± 2
CC(C)SC1[CH-][OH+]1,365 ± 2